Calculated reactions, lowest barriers found (electronic energies, gas phase; products apart; from a machine-learned potential, ±0.7 kcal/mol)

reactant: CCO/C(C)=C\C(O)CS
product: C=S.CCOC(C)/C=C/O
reaction energy: 31 kcal/mol
barrier: 48 kcal/mol

reactant: CCO/C(C)=C\C(O)CS
product: C/C(O)=C/C(O)CS.C=C
reaction energy: 15 kcal/mol
barrier: 66 kcal/mol

reactant: CCO/C(C)=C\C(O)CS
product: CCO/C(C)=C\C=C\S.O
reaction energy: 10 kcal/mol
barrier: 67 kcal/mol

reactant: CCO/C(C)=C\C(O)CS
product: C=C(/C=C/CS)OCC.O
reaction energy: 10 kcal/mol
barrier: 72 kcal/mol

reactant: CCO/C(C)=C\C(O)CS
product: C=C(O)/C=C(/C)OCC.S
reaction energy: 13 kcal/mol
barrier: 77 kcal/mol

reactant: CCO/C(C)=C\C(O)CS
product: CCOC(C)=C=CCS.O
reaction energy: 25 kcal/mol
barrier: 79 kcal/mol